Addition: 15 computed examples (electronic energies, gas phase; relative to separate molecules; closed-shell steps only; machine-learned potential, ±3 kJ/mol)

(barrier; kJ/mol)
- C=C1C(=S)C1N.NC=C=C(N)F → N=C/C(CC1=C(S)C1N)=C(/N)F: 11
- C=C1NC(=C=O)S1.C=CC(=N)N → C=CC(N)(N)C(=O)C1=NC(=C)S1: 36
- N/C=C/SC=O.N=C1CON1 → N=C[C@@H](SC=O)[C@]1(N)CON1: 111
- CC1=NC(Cl)C1.O=C=CC1=CC1 → CC1(C2(C=C=O)CC2)CC(Cl)=N1: 136
- C/C(=C\F)CS.N[C@H]1[C@H]2C(=O)[C@@H]12 → C/C(=C\F)CS[C@]1(O)[C@@H]2[C@H](N)[C@@H]21: 137
- N=C(O)CSS.NC1=CSC1 → NC1(N/C(O)=C\SS)CSC1: 142
- C=C[C@@H]1C[C@H]1S.O=C(O)C(=O)Cl → O=C(O)[C@](O)(Cl)C/C=C1/C[C@H]1S: 147
- C1=CNCCC1.C=CCCl → ClCCCC1C=NCCC1: 164
- C#CC1C=C1.OC1N=CSN1 → OC1NSCN1C=C=C1C=C1: 178
- CC=S.O=C1OCN=C1F → C[CH-][SH+]C1(F)N=COC1=O: 179
- BrC1CCCS1.C=C/N=N/C → CN/N=C\C[C@@H]1CS[C@H](Br)C1: 181
- CNC1CS1.OC/C=N\O → CN([C@@H](CO)NO)[C@H]1CS1: 196
- C=CO/N=C/O.CCPO → CCPOCCO/N=C/O: 261
- C=C(Cl)C=O.CSC(=O)C#N → CSC(O)=C=N/C=C(/Cl)C=O: 286
- CCC(Cl)Br.NC(F)=C=C=O → CCC(Cl)(Br)C(O)=C=C(N)F: 296